Isomers by computed energy, kcal/mol (electronic energies, gas phase; best shapes found; from a machine-learned potential, ±0.6 kcal/mol)

| isomer | energy |
|---|---|
| O=C(C(=S)Cl)C1=NCSS1 | 0.0 |
| O=C=C1SSCN1C(=S)Cl | 9.1 |
| O=C(C(=S)Cl)C(=S)/N=C\S | 15.7 |
| [O-]/C(C(=[SH+])Cl)=C1\N=CSS1 | 29.9 |
| [O-]/C(C(=S)Cl)=C1/N=CS[SH+]1 | 35.4 |

| isomer | energy |
|---|---|
| C/C=C(C=O)\N=P\C | 0.0 |
| C=C/C(C=O)=N\PC | 1.0 |
| C/C=C(C=O)/N=P/C | 1.2 |

| isomer | energy |
|---|---|
| COCCNC(C)=O | 0.0 |
| COCC/N=C(\C)O | 14.7 |
| COCCOC(C)=N | 17.9 |
| C=C(O)NCCOC | 26.3 |

| isomer | energy |
|---|---|
| CC/C(C)=C(/F)P | 0.0 |
| CC[C@@]1(C)P[C@@H]1F | 1.1 |
| CC1(C(F)P)CC1 | 8.8 |

| isomer | energy |
|---|---|
| CC1=NCCC(C)O1 | 0.0 |
| C=CCCNC(C)=O | 1.7 |
| CC1=NCCCCO1 | 10.3 |
| C=CCC/N=C(\C)O | 16.0 |
| C=C1NCCCCO1 | 18.6 |
| CC1NCC=CCO1 | 22.8 |

| isomer | energy |
|---|---|
| COc1occc1/N=C/O | 0.0 |
| C=C=C(/N=C/O)C(=O)OC | 8.0 |
| C#C/C(=N\CO)C(=O)OC | 23.9 |
| C=NC(=C=CO)C(=O)OC | 24.8 |
| C#CC(/[NH+]=C/O)=C(\[O-])OC | 38.2 |